Calculated reactions, lowest barriers found (gas phase, electronic energies; reactants and products apart; closed-shell steps only)

C/C=N\OC(C)NC
  C/C=N\C.CCN=O   barrier 53 ± 1 kcal/mol, reaction energy 34 ± 1 kcal/mol
  C=CNC.CCN=O   barrier 58 ± 1 kcal/mol, reaction energy 35 ± 1 kcal/mol
  C=CO/N=C\C.CN   barrier 72 ± 1 kcal/mol, reaction energy 26 ± 1 kcal/mol  (loss of methylamine)
  C=CN=O.CCNC   barrier 73 ± 2 kcal/mol, reaction energy 40 ± 2 kcal/mol


N#C[C@@]1(F)C[C@@]1(Cl)Br
  N#C/C(F)=C(/Cl)CBr   barrier 49 ± 2 kcal/mol, reaction energy -16 ± 1 kcal/mol
  N#C/C(F)=C(\Br)CCl   barrier 54 ± 2 kcal/mol, reaction energy -14 ± 1 kcal/mol
  N#CC(F)/C=C(\Cl)Br   barrier 60 ± 1 kcal/mol, reaction energy -11 ± 1 kcal/mol
  F.N#CC1=CC1(Cl)Br   barrier 78 ± 1 kcal/mol, reaction energy 24 ± 1 kcal/mol  (loss of hydrogen fluoride)
  Cl.N#CC1(F)C=C1Br   barrier 78 ± 1 kcal/mol, reaction energy 27 ± 1 kcal/mol  (loss of hydrogen chloride)


COCCOC.ClCC1CSC1
  COCC[O+](C)CC(C[S-])CCl   barrier 64 ± 1 kcal/mol, reaction energy 45 ± 1 kcal/mol


CC1(OC=O)CN1
  CC1=NC1.O=CO   barrier 33 ± 1 kcal/mol, reaction energy 19 ± 1 kcal/mol  (loss of formic acid)
  CC(=N)COC=O   barrier 48 ± 1 kcal/mol, reaction energy -16 ± 1 kcal/mol
  C=C1CN1.O=CO   barrier 50 ± 1 kcal/mol, reaction energy 28 ± 1 kcal/mol  (loss of formic acid)
  C/N=C(/C)OC=O   barrier 62 ± 1 kcal/mol, reaction energy -14 ± 1 kcal/mol
  CC(=O)NCC=O   barrier 64 ± 1 kcal/mol, reaction energy -27 ± 1 kcal/mol
  CC1(O)CN1.[C-]#[O+]   barrier 69 ± 1 kcal/mol, reaction energy 9 ± 1 kcal/mol  (loss of carbon monoxide)
  C.O=COC1=NC1   barrier 108 ± 1 kcal/mol, reaction energy 34 ± 1 kcal/mol  (loss of methane)


NC12C=C(C=CC1)ON2
  N[C@@]12CC=CC(=O)[C@@H]1N2   barrier 15 ± 2 kcal/mol, reaction energy -81 ± 1 kcal/mol  ([1,3] shift of a group)
  N[C@@]12C[C@H]3C=C(ON1)[C@H]32   barrier 33 ± 1 kcal/mol, reaction energy 5 ± 1 kcal/mol  (ring closure (ring of 4))
  NC12C=CC=C(C1)ON2   barrier 60 ± 1 kcal/mol, reaction energy -4 ± 1 kcal/mol  ([1,5] hydrogen shift)


C=C=CC#CF.CC(=O)C(=O)P
  C=C1C=C=C(F)C(C)(C(=O)P)O1   barrier 19 ± 1 kcal/mol, reaction energy -31 ± 1 kcal/mol  ([4+2] cycloaddition)
  C=C1C=C=C(F)OC1(C)C(=O)P   barrier 21 ± 1 kcal/mol, reaction energy -32 ± 1 kcal/mol  ([4+2] cycloaddition)
  C=C1C=C=C(F)C(P)(C(C)=O)O1   barrier 22 ± 1 kcal/mol, reaction energy -30 ± 1 kcal/mol  ([4+2] cycloaddition)
  C=C=C/C=C(\F)OC(=P)C(C)=O   barrier 27 ± 1 kcal/mol, reaction energy -42 ± 1 kcal/mol  (addition)
  C=C=C/C(=C\F)OC(=C)C(=O)P   barrier 38 ± 1 kcal/mol, reaction energy -35 ± 1 kcal/mol  (addition)
  CC(=O)C(=O)P/C(C)=C\C#CF   barrier 46 ± 1 kcal/mol, reaction energy -43 ± 1 kcal/mol  (addition)


CCC1=C(N)C(NO)C1
  C=C(CC)/C(N)=C/NO   barrier 30 ± 1 kcal/mol, reaction energy -4 ± 1 kcal/mol  (ring opening)
  CC[C@@H]1C[C@@H](N[O-])C1=[NH2+]   barrier 40 ± 1 kcal/mol, reaction energy 37 ± 2 kcal/mol  ([1,5] hydrogen shift)
  C=C(CC)/C(N)=C\NO   barrier 43 ± 1 kcal/mol, reaction energy -2 ± 1 kcal/mol  (ring opening)
  C.C=C1CC(NO)C1=N   barrier 80 ± 1 kcal/mol, reaction energy 19 ± 1 kcal/mol  (loss of methane)


C[C@@H]1CN=C(F)[C@@]1(C)N
  CC1=C(C)C(F)=NC1.N   barrier 74 ± 1 kcal/mol, reaction energy 8 ± 1 kcal/mol  (loss of ammonia)
  C[C@@H]1CN[C@@]2(F)N[C@@]12C   barrier 81 ± 1 kcal/mol, reaction energy 23 ± 1 kcal/mol
  C[C@@H]1C=[NH+][C-](F)[C@@]1(C)N   barrier 85 ± 1 kcal/mol, reaction energy 45 ± 1 kcal/mol  ([1,2] hydrogen shift)


CC1=CC(Br)O1.CC1=NC1(C)C
  C=C1N([C@@]2(C)C[C@@H](Br)O2)C1(C)C   barrier 36 ± 1 kcal/mol, reaction energy -25 ± 1 kcal/mol  (addition)


CSN(O)[C@@]12CO[C@@H]1[C@@H]2N
  C=C(C(N)C=O)N(O)SC   barrier 33 ± 2 kcal/mol, reaction energy -34 ± 1 kcal/mol
  CS.N[C@H]1[C@H]2OC[C@]21N=O   barrier 49 ± 2 kcal/mol, reaction energy 14 ± 1 kcal/mol  (loss of methanethiol)


CNC/N=C(/F)C(C)=O
  CN1CN=C(F)C1(C)O   barrier 28 ± 1 kcal/mol, reaction energy -9 ± 1 kcal/mol
  C=N.C=NC(F)C(C)=O   barrier 51 ± 1 kcal/mol, reaction energy 23 ± 1 kcal/mol


C#CC(CCC)SCCCl
  C=C=CCCC.S=CCCl   barrier 41 ± 1 kcal/mol, reaction energy 22 ± 1 kcal/mol
  C=C=CSCCCl.C=CC   barrier 59 ± 1 kcal/mol, reaction energy 21 ± 1 kcal/mol  (loss of propene)
  C#CC(CCC)SC=C.Cl   barrier 61 ± 1 kcal/mol, reaction energy 18 ± 1 kcal/mol  (loss of hydrogen chloride)
  C=C1[C@H](CCC)SC[C@@H]1Cl   barrier 79 ± 2 kcal/mol, reaction energy -34 ± 1 kcal/mol